Computed reactions, easiest found (gas phase, electronic energies; reactants and products apart)

**C=NP(C)/C(S)=C/S**
* C=[NH+]P(C)/C([S-])=C/S, barrier 13.4 ± 0.6 kcal/mol, ΔE 13.0 ± 0.6 kcal/mol
* C=N[PH](C)=C([S-])C=[SH+], barrier 29.0 ± 0.6 kcal/mol, ΔE 9.2 ± 0.6 kcal/mol
**S.S/C=C/CCl**
* SC(S)CCCl, barrier 45.1 ± 2.0 kcal/mol, ΔE -20.4 ± 0.4 kcal/mol
* SCC(S)CCl, barrier 49.8 ± 0.5 kcal/mol, ΔE -20.7 ± 0.4 kcal/mol
**CC1(O)CCSB(N)C1**
* C=C(C)CCSB(N)O, barrier 36.9 ± 0.6 kcal/mol, ΔE -10.9 ± 0.6 kcal/mol
* CC1=CB(N)SCC1.O, barrier 59.6 ± 0.6 kcal/mol, ΔE 10.5 ± 0.6 kcal/mol
* CC1=CCSB(N)C1.O, barrier 67.0 ± 0.6 kcal/mol, ΔE 14.0 ± 0.6 kcal/mol
* C=C1CCSB(N)C1.O, barrier 68.1 ± 0.6 kcal/mol, ΔE 15.6 ± 0.6 kcal/mol
* CC(O)(CBN)CC=S, barrier 72.6 ± 0.6 kcal/mol, ΔE 43.1 ± 0.6 kcal/mol
* C=CC(C)(O)CB(N)S, barrier 77.6 ± 2.1 kcal/mol, ΔE 18.5 ± 0.6 kcal/mol
* CB(N)SCCC(C)=O, barrier 84.9 ± 0.6 kcal/mol, ΔE 7.8 ± 0.6 kcal/mol
* CCSB(N)CC(C)=O, barrier 86.7 ± 0.6 kcal/mol, ΔE 6.0 ± 0.6 kcal/mol
* C.NB1CC(=O)CCS1, barrier 88.4 ± 0.7 kcal/mol, ΔE 7.7 ± 0.6 kcal/mol
* C[C@H]1SB(N)C[C@@]1(C)O, barrier 93.0 ± 0.6 kcal/mol, ΔE -0.2 ± 0.6 kcal/mol
**Br.O=C(O)C/C=C/CCl**
* O.O=C(Br)C/C=C/CCl, barrier 27.3 ± 0.7 kcal/mol, ΔE 7.9 ± 0.6 kcal/mol
* O=C(O)CC(Br)CCCl, barrier 33.4 ± 0.6 kcal/mol, ΔE -22.0 ± 0.6 kcal/mol
* O=C(O)CCC(Br)CCl, barrier 34.6 ± 0.6 kcal/mol, ΔE -22.4 ± 0.6 kcal/mol